Easiest reactions found, calculated (gas phase, electronic energies; relative to the pair in contact; products in contact)

From COP(=O)(OC)OCC1CO1.[F-]
  COP([O-])(F)(OC)OCC1CO1   barrier 31 ± 4 kJ/mol, ΔE 6 ± 4 kJ/mol
  COP(=O)(OC)OCC([O-])CF   barrier 50 ± 4 kJ/mol, ΔE -46 ± 4 kJ/mol
  COP(=O)(OC)OCC(F)C[O-]   barrier 66 ± 4 kJ/mol, ΔE -31 ± 4 kJ/mol
  COP(=O)(OC)O/C=C/CO.[F-]   barrier 113 ± 4 kJ/mol, ΔE -102 ± 4 kJ/mol
  [CH2-]OC(F)COP(=O)(OC)OC   barrier 201 ± 4 kJ/mol, ΔE 143 ± 4 kJ/mol
  C=C([O-])COP(=O)(OC)OC.F   barrier 210 ± 9 kJ/mol, ΔE -113 ± 4 kJ/mol